Computed reactant, transition state and product (gas phase, no zero-point energy; from a machine-learned potential, ±0.06 eV)

CC(O)N1C(=O)SN1O → CC(O)/N=N/O.O=C=S (retro-[2+2] cycloaddition)

Start (Å)
C 1.100 0.028 1.370
C 0.572 0.770 0.165
O 1.567 0.748 -0.821
N -0.657 0.192 -0.370
C -1.911 0.400 0.170
O -2.381 1.326 0.756
S -2.452 -1.261 -0.242
N -0.715 -1.220 -0.631
O -0.566 -1.407 -2.035
H 1.345 -0.995 1.099
H 0.354 0.024 2.162
H 1.997 0.528 1.729
H 0.282 1.789 0.434
H 1.229 1.202 -1.598
H 0.224 -1.955 -2.077

Saddle point (Å), 1.41 eV above the start
C 1.078 -0.196 1.364
C 0.673 0.750 0.261
O 1.795 1.023 -0.522
N -0.408 0.206 -0.604
C -1.822 0.358 -0.008
O -2.294 1.437 0.155
S -2.344 -1.203 0.500
N -0.208 -1.002 -1.024
O -0.964 -1.192 -2.131
H 1.539 -1.083 0.936
H 0.210 -0.492 1.949
H 1.797 0.307 2.004
H 0.223 1.661 0.661
H 1.586 1.735 -1.130
H -0.874 -2.140 -2.299

Product (Å), -1.14 eV from the start
C 0.973 -0.111 1.492
C 0.856 0.556 0.144
O 2.135 0.645 -0.413
N -0.124 -0.197 -0.661
C -2.815 0.254 0.936
O -2.514 1.349 0.710
S -3.225 -1.215 1.258
N 0.261 -0.387 -1.805
O -0.716 -1.074 -2.516
H 1.368 -1.116 1.369
H -0.002 -0.166 1.973
H 1.653 0.462 2.116
H 0.401 1.546 0.248
H 2.045 0.793 -1.359
H -0.310 -1.170 -3.383

Bond lengths, start to saddle to product (Å; atoms in order): N4–C5 1.38, 1.54, 3.16; S7–N8 1.78, 2.63, 4.71